Easiest reactions found, calculated (gas phase, electronic energies; reactants and products apart; closed-shell steps only)

reaction, barrier, reaction energy (kcal/mol)
S=C=NC1CN1>>C1=NC1.N#CS  38.9 ± 0.5  36.5 ± 0.4
S=C=NC1CN1>>S=C1N=CCN1  44.2 ± 0.4  -24.8 ± 0.4
S=C=NC1CN1>>N#CSC1CN1  54.4 ± 0.4  5.0 ± 0.4
S=C=NC1CN1>>N#CSCC=N  55.9 ± 0.5  -11.9 ± 0.4
S=C=NC1CN1>>N=CCN=C=S  57.0 ± 2.0  -15.1 ± 0.4
S=C=NC1CN1>>S=C1CNC=N1  64.0 ± 0.4  -22.9 ± 0.5
S=C=NC1CN1>>N=C/C=N\C=S  64.1 ± 0.4  5.0 ± 0.4
S=C=NC1CN1>>C1=CN1.N#CS  75.7 ± 0.5  69.9 ± 0.4
C#CC(=S)CC.O[C@@H]1P[C@]1(O)F>>C#C[C@H](CC)SP1[C@@H](O)[C@@]1(O)F  27.0 ± 2.2  -34.2 ± 0.8
C#CC(=S)CC.O[C@@H]1P[C@]1(O)F>>C=C=C(CC)SP1[C@@H](O)[C@@]1(O)F  28.2 ± 0.9  -36.3 ± 0.9
C#CC(=S)CC.O[C@@H]1P[C@]1(O)F>>CCC(S)=C=CO[C@]1(F)P[C@H]1O  37.8 ± 0.9  -13.0 ± 0.8
C=C(O)C/C(O)=C/COC>>C=CC(=O)CC(=C)O.CO  26.7 ± 0.4  9.5 ± 0.4
C=C(O)C/C(O)=C/COC>>C=C(C)O.COCC=C=O  42.1 ± 0.4  21.4 ± 0.4
C=C(O)C/C(O)=C/COC>>COC[C@@H]1C[C@@H](O)CC1=O  77.5 ± 2.1  -18.6 ± 0.4
PC1=C2CCC2O1>>O=C(P)C1=CCC1  17.1 ± 0.5  -46.4 ± 0.5
PC1=C2CCC2O1>>P=C1O[C@@H]2CC[C@H]12  45.7 ± 0.5  -32.5 ± 0.5
COC1CCP1.O=C1CONO1>>CO[C@@H]1CCP1O[C@@H]1CONO1  56.6 ± 0.8  -14.4 ± 0.8
COC1CCP1.O=C1CONO1>>COC1CCC(=O)CONOP1  72.0 ± 0.8  -18.6 ± 0.8
C=C(C)N(C#COC)CC>>CC[N+]1=C(C)CC(OC)=[C-]1  27.2 ± 0.7  -7.5 ± 0.8
C=C(C)N(C#COC)CC>>C=C.C=C(C)N=C=COC  50.7 ± 0.7  6.7 ± 0.8
C=C(C)N(C#COC)CC>>C=C.COC#CN=C(C)C  56.2 ± 0.8  14.7 ± 0.7
C#C/C(S)=C\O>>C=C=C(S)C=O  37.3 ± 0.4  -8.9 ± 0.4
C#C/C(S)=C\O>>C=C=C1SC1O  62.6 ± 2.1  9.8 ± 0.4
C#C/C(S)=C\O>>C=C1S/C1=C/O  68.5 ± 0.5  4.7 ± 0.4
CB1OCS1.CC(C)C(S)S>>CB(OCS)SC(S)C(C)C  22.3 ± 0.8  -17.3 ± 0.8
CB1OCS1.CC(C)C(S)S>>CC(C)C(S)S[B-]1(C)[OH+]CS1  27.6 ± 0.8  1.7 ± 0.8
CB1OCS1.CC(C)C(S)S>>CB(OCS)C(C)(C)C(S)S  57.7 ± 0.8  0.9 ± 0.8
BrC1=CNOC1.O=C(Br)PNO>>ONP[C@@](O)(Br)[C@@]1(Br)C=NOC1  32.3 ± 0.8  -27.1 ± 0.8
BrC1=CNOC1.O=C(Br)PNO>>Br.Brc1cnoc1.O=CPNO  33.4 ± 0.8  -1.5 ± 0.9
BrC1=CNOC1.O=C(Br)PNO>>ONP[C@@H](Br)O[C@@]1(Br)C=NOC1  34.8 ± 0.9  -10.7 ± 0.8
BrC1=CNOC1.O=C(Br)PNO>>O=C(Br)P(NO)[C@@H]1NOC[C@H]1Br  36.6 ± 0.8  -27.6 ± 0.8
BrC1=CNOC1.O=C(Br)PNO>>ONP[C@@](O)(Br)[C@@H]1NOC=C1Br  41.5 ± 0.9  -6.7 ± 0.8
CS[SiH2]C(C)CN>>C=CC.CS[SiH2]N  44.0 ± 0.5  -0.5 ± 0.5
CS[SiH2]C(C)CN>>C=C(C)[SiH2]SC.N  60.6 ± 0.5  11.2 ± 0.5
CS[SiH2]C(C)CN>>C=S.CC([SiH3])CN  75.6 ± 0.5  49.8 ± 0.5
CS[SiH2]C(C)CN>>CC(=[SiH2])CN.CS  77.2 ± 0.5  64.0 ± 0.5
CS[SiH2]C(C)CN>>CC[SiH](CN)SC  92.1 ± 0.5  -6.7 ± 0.5
CS[SiH2]C(C)CN>>C=N.CC[SiH2]SC  102.4 ± 0.5  21.0 ± 0.5
CS/C(=C\O)N(C)CO>>C/N=C(/CO)SC.C=O  43.4 ± 0.6  13.7 ± 0.6
CS/C(=C\O)N(C)CO>>C=O.CN/C(=C/O)SC  50.9 ± 0.6  19.4 ± 0.6
CS/C(=C\O)N(C)CO>>C.CN(CO)C(=S)C=O  58.8 ± 2.1  -5.4 ± 0.6
CS/C(=C\O)N(C)CO>>CS[C@@H]1[C@@H](O)OCN1C  74.5 ± 0.6  -8.5 ± 0.6
CS/C(=C\O)N(C)CO>>CS/C(=N\CO)C(C)O  85.1 ± 0.6  -10.8 ± 0.6
CC1(O)OCCC(=O)O1>>CC(=O)OCCC(=O)O  26.9 ± 0.4  -12.6 ± 0.4
CC1(O)OCCC(=O)O1>>CC(=O)OC(=O)CCO  42.1 ± 0.4  0.6 ± 0.4
CC1(O)OCCC(=O)O1>>C=C(O)OCCC(=O)O  43.9 ± 0.4  13.6 ± 0.4